[R]C=C=O with hydrogen chloride (addition): computed barriers against R (gas phase, no zero-point energy; relative to separate molecules; lowest routes found)

R = ethyl: CCC=C=O.Cl → CCCC(=O)Cl

barrier, kJ/mol
Cl.O=C=CO → O=C(Cl)CO: 32 ± 2
Cl.O=C=CCCO → O=C(Cl)CCCO: 54 ± 2
CC(C)(C)C=C=O.Cl → CC(C)(C)CC(=O)Cl: 59 ± 2
COC=C=O.Cl → COCC(=O)Cl: 61 ± 2
CCC=C=O.Cl → CCCC(=O)Cl: 63 ± 2
CP(C)C=C=O.Cl → CP(C)CC(=O)Cl: 68 ± 2
Cl.O=C=CCc1ccccc1 → O=C(Cl)CCc1ccccc1: 69 ± 3
Cl.O=C=COC(F)(F)F → O=C(Cl)COC(F)(F)F: 70 ± 3
Cl.Nc1ccc(C=C=O)cc1 → Nc1ccc(CC(=O)Cl)cc1: 71 ± 3
CS(=O)C=C=O.Cl → CS(=O)CC(=O)Cl: 72 ± 2
Cl.O=C=CCCl → O=C(Cl)CCCl: 75 ± 2
CSC=C=O.Cl → CSCC(=O)Cl: 76 ± 2
C=C=O.Cl → CC(=O)Cl: 79 ± 1
Cl.O=C=Cc1ccc(Cl)cc1 → O=C(Cl)Cc1ccc(Cl)cc1: 83 ± 3
Cl.O=C=Cc1cccs1 → O=C(Cl)Cc1cccs1: 84 ± 3
Cl.N#CCC=C=O → N#CCCC(=O)Cl: 86 ± 2
C=CC=C=O.Cl → C=CCC(=O)Cl: 87 ± 2
Cl.O=C=CC(F)F → O=C(Cl)CC(F)F: 89 ± 2
Cl.O=C=CC(F)(F)F → O=C(Cl)CC(F)(F)F: 106 ± 2
Cl.O=C=C[N+](=O)[O-] → O=C(Cl)C[N+](=O)[O-]: 112 ± 2